Partners for C=C(C)/C=N/C: lowest calculated barriers found (gas phase, electronic energies; relative to separate molecules; ±0.03 eV)

| partner | products | barrier (eV) | reaction energy (eV) |
|---|---|---|---|
| 1,3-butadiene | C/N=C/C1(C)CC=CCC1 | 1.00 | -1.68 |
| trimethylphosphine | CN/C=C(/C)CCP(C)C | 2.24 | -0.56 |
| silane | CC(C)=CN(C)[SiH3] | 1.24 | -1.44 |
| hydrazine | CN/C=C(/C)CNN | 1.27 | -0.53 |
| cyclopentadiene | C/N=C/[C@]1(C)C[C@H]2C=C[C@@H]1C2 | 0.80 | -0.99 |